Substituent effects on [R]COC(=O)C=C (ring closure (ring of 4)), calculated (gas phase, electronic energies; closed-shell steps only; lowest routes found)

R = acetyl: C=CC(=O)OCC(C)=O → CC(=O)COC1=CCO1

R,barrier / kcal/mol,reaction energy / kcal/mol
methylthio,64.2 ± 0.6,41.9 ± 0.6
H,64.8 ± 0.2,42.1 ± 0.2
methoxycarbonyl,64.9 ± 0.4,43.7 ± 0.4
acetyl,65.0 ± 0.4,42.4 ± 0.4
trifluoromethoxy,65.1 ± 0.8,43.1 ± 0.8